Calculated relative energies of isomers, kJ/mol (electronic energies, gas phase; best shapes found; machine-learned potential)

Cc1ccccc1C  0
CC1=C=CC=CC1C  320 ± 1
C[C@@H]1C#CC=C[C@H]1C  381 ± 1

---

NC1CN[SiH2]O/C1=N\S  0
NC1CNN(S[SiH3])C1=O  208 ± 3
NC1CN([SiH3])N(S)C1=O  229 ± 3
CN([SiH3])N(S)C(=O)C=N  285 ± 3
NC(CN=[SiH2])/C(O)=N/S  289 ± 3
NC1C[NH+]([SiH3])N([S-])C1=O  328 ± 3
O[C@@]12N[C@@H]1CN([SiH3])N2S  375 ± 3

---

C[C@H]1O[C@@H]2CS[C@H]1C2  0
C[C@H]1O[C@H]2CC[C@@H]1S2  6 ± 2
C[C@@H](O)[C@@H]1CC=CS1  17 ± 2
CC(O)C/C=C\C=S  89 ± 2
CC(O)/C=C/CC=S  106 ± 2

---

CB1OCC(=O)S1  0
B1OCC2(CS2)O1  79 ± 2
O=C1COBSC1  94 ± 2
O=C1COBCS1  134 ± 2
O=CCOB1CS1  185 ± 2
OC1=COBCS1  198 ± 2
O=CCOBC=S  268 ± 2
O=CSCB1CO1  270 ± 2
OC12CO[B-]13C[S+]32  294 ± 2
O=C=COBCS  296 ± 2

---

C=C1C(C)=NOC1C  0
CCO/C=C1N=C\1C  133 ± 2
C#CC1(C)CCON1  159 ± 2
C#C/C(C)=N\OCC  159 ± 2
C#CC(=C)NOCC  217 ± 2

---

C=CCC(=O)[O-]  0
C=C/C=C(\[O-])O  44 ± 1
C=C/C=C(/[O-])O  46 ± 1
C=COC(=C)[O-]  116 ± 1
O=C1CC([O-])C1  174 ± 1
[CH-]=CCC(=O)O  202 ± 1

---

C=CC(=C1SCCS1)C1CC1  0
C#C/C(=C\CC)C(=S)SCC  69 ± 3
C=C=C(C(=S)SCC)C1CC1  98 ± 3
C#C/C(=C(\S)SCC)C1CC1  138 ± 3
C=C/C(=C1/S[S+]1[CH-]C)C1CC1  178 ± 3

---

C/C=C(/C)P=O  0
CC1=CCP1O  10 ± 2
C/C=C/CP=O  18 ± 2
C=C/C(C)=P/O  25 ± 2

---

C/C=C(/CC)NN=S  0
C=C(CC)/N=N/SC  5 ± 2
C/C=C(CC)\N=N/S  17 ± 2
CCC(CC)=NN=S  23 ± 2
C/C=C(CC)\N=[NH+]\[S-]  38 ± 2

---

CCC1N=CCC1=O  0
CCC1=COCC=N1  79 ± 2
CC[C@@]12N=CC[C@@H]1O2  89 ± 2
C=C/N=C(\C=O)CC  101 ± 2
C/C=N\C(=C=O)CC  109 ± 2
CCC1(C=O)CC=N1  116 ± 2
C=C=N/C(=C\O)CC  130 ± 2